Calculated barriers (gas phase, no zero-point energy; closed-shell steps only; ±0.03 eV)

product, barrier (eV)

B[C@@H]1[C@@H](S)CC[C@]1(C)O
BS[C@H]1CC[C@](C)(O)C1	2.44
BCC(C)(O)CCC=S	3.06

* * *

CC(=O)O/C=C\C(=O)OCS
CC(=O)O/C(=C\C=O)OCS	1.16  ([1,5] shift of a group)
C=S.CC(=O)O/C=C\C(=O)O	2.22
C=C=O.O=CCC(=O)OCS	2.77  (loss of ketene)

* * *

OCC(O)(Cl)CCF
Cl.O=C(CO)CCF	1.32  (loss of hydrogen chloride)
Cl.OC/C(O)=C\CF	1.62  (loss of hydrogen chloride)
C=CC(O)(Cl)CO.F	2.76  (loss of hydrogen fluoride)
OCC(O)(CF)CCl	2.99
O.OC/C(Cl)=C/CF	3.54  (loss of water)